Calculated reaction energies (electronic energies, gas phase; reactants and products apart; from a machine-learned potential, ±0.02 eV)

Start: C=C1N=C(N)N(C)C1Cl
  C=C1NC(=N)N(C)C1Cl   energy change 0.01 eV
  C=C1[N-]C(=N)[NH+](C)C1Cl   energy change 1.47 eV
  C/N=C(N)/N=C1/CC1Cl   energy change 1.88 eV
  C=N/C(N)=N\C(C)=C\Cl   energy change 0.89 eV

Start: C1NC2=NOC12.P[C@H]1C[C@@H]1Cl
  ClC1CC1[PH2]1N2OC3CNC321   energy change 0.03 eV

Start: C[C@]12OC[C@H]1[C@@H]2Cl
  CC1(Cl)C=CCO1   energy change -1.62 eV
  C=CC(Cl)C(C)=O   energy change -1.47 eV
  C=O.CC1=CC1Cl   energy change 1.03 eV
  C[C@@]1(Cl)[C@H]2CO[C@H]21   energy change 0.09 eV
  C=C1[C@@H](Cl)[C@@H]1CO   energy change -0.01 eV